Computed barriers and reaction energies (electronic energies, gas phase; products apart; from a machine-learned potential)

reactant: CC([SH:1])[N:2](CN)CN
product: CC([S-:1])[NH+:2](CN)CN
bonds: broken S1-H3; formed N2-H3
barrier: 119 ± 2 kJ/mol
reaction energy: 62 ± 2 kJ/mol

reactant: CC(S)[N:1](CN)[CH2:2][NH2:3]
product: CC(S)[NH:1]CN.[CH2:2]=[NH:3]
bonds: broken N1-C2, N3-H4; formed N1-H4
barrier: 246 ± 2 kJ/mol
reaction energy: 82 ± 2 kJ/mol

reactant: NC[N:3](CN)[CH:2](S)[CH3:1]
product: NC[NH:3]CN.S[CH:2]=[CH2:1]
bonds: broken C1-H4, C2-N3; formed N3-H4
barrier: 295 ± 2 kJ/mol
reaction energy: 89 ± 2 kJ/mol

reactant: NCN(CN)[CH:2]([CH3:1])[SH:3]
product: NCN(CN)[CH:2]=[S:3].[CH4:1]
bonds: broken C1-C2, S3-H4; formed C1-H4
barrier: 341 ± 9 kJ/mol
reaction energy: -9 ± 2 kJ/mol